Calculated relative energies of isomers, kcal/mol (electronic energies, gas phase; best shapes found)

isomer,energy
C=C=C(C)CSC=O,0.0
C#CC1(C)CSCO1,9.8 ± 0.6
C#C/C(C)=C\SCO,15.9 ± 0.6
C=C1CC12CSCO2,17.3 ± 0.6
CC1=C=COCSC1,19.0 ± 0.6
C#CC(=C)CSCO,19.9 ± 0.6

---

isomer,energy
BN1CCCC=C1P,0.0
BN1CCCCC1=P,0.6 ± 0.6
PC1BN=CCCC1,4.7 ± 0.6
PC12BN1CCCC2,22.1 ± 0.6
P[C@@H]1C[C@H]2BN1CC2,28.7 ± 0.6
PC12[BH2-][N+]1=CCCC2,28.8 ± 0.6
PC1=[N+]2CCCC[BH-]12,32.6 ± 0.6

---

isomer,energy
C[Si@@](F)(S)[C@H](Cl)OC=O,0.0
C[C@@H](OC(=O)F)[Si@@H](S)Cl,13.3 ± 0.6
C[Si@@H](F)[C@H](Cl)OC(=O)S,20.5 ± 0.6
C[Si@H](OC(=O)F)[C@H](S)Cl,24.9 ± 0.6
C[Si@@H](S)[C@H](Cl)OC(=O)F,42.5 ± 0.6
C[Si@H]1O[C@@](F)(S)O[C@H]1Cl,46.8 ± 0.6
C[Si@H]1S[C@@](O)(F)O[C@H]1Cl,51.5 ± 0.6
C[Si@H]1S[C@](O)(F)O[C@H]1Cl,51.7 ± 0.6

---

isomer,energy
C/C(F)=C1\O[Si@@H](C)N[C@@H]1C,0.0
C/C(F)=C1\OC[SiH2]NC1C,50.5 ± 0.7
C=C/C(OC[SiH2]N)=C(/C)F,57.8 ± 0.7
C[C@@H]1N2[SiH2]CO[C@@]12[C@@H](C)F,59.6 ± 0.7
C/C=N/[SiH2]CO/C=C(/C)F,67.3 ± 0.7
C/C=C(/OC[SiH]=N)C(C)F,77.5 ± 0.7

---

isomer,energy
CC#CCONCC=C=O,0.0
CC#CCONCC#CO,31.7 ± 0.7
CC#CCO[NH2+]CC#C[O-],44.9 ± 0.7

---

isomer,energy
CC(=O)CC(=O)O,0.0
O=CCCC(=O)O,3.9 ± 0.3
O=C1CC(O)CO1,9.7 ± 0.3
C=CCOC(=O)O,13.9 ± 0.3
O=C(O)/C=C/CO,16.0 ± 0.3
O=C(O)/C=C\CO,16.4 ± 0.3
O=C(O)CC1CO1,28.0 ± 0.3
C=C(O)OCC=O,42.2 ± 0.3
OC(O)=CC1CO1,47.3 ± 0.3

---

isomer,energy
O=C[Si](S)(Cl)CO,0.0
O=C[Si@@H](S)[C@H](O)Cl,38.2 ± 0.5
O[C@H]1O[C@H](Cl)[Si@@H]1S,44.4 ± 0.5
O/C=[Si](/S)C(O)Cl,61.2 ± 0.5
OC(Cl)[Si-]1[SH+]C1O,74.6 ± 0.5

---

isomer,energy
CC(=N)/N=C(/C)C(=O)Br,0.0
CC1=NC(C)=C(Br)ON1,43.0 ± 0.6
C=C1NOC(Br)=C(C)N1,51.8 ± 0.7

---

isomer,energy
COc1ccc(C(C)=O)cc1,0.0
COc1ccc(CC=O)cc1,9.8 ± 0.5
COc1ccc(C2CO2)cc1,31.0 ± 0.5
COC1=CC/C(=C\C=O)C=C1,33.6 ± 0.5
COc1ccc(C2[CH-][OH+]2)cc1,96.0 ± 0.5

---

isomer,energy
C/[O+]=C(/C)OC(C)=O,0.0
COC1C[O+]=C(C)O1,5.3 ± 0.3
C=C(O)O/C(C)=[O+]\C,19.9 ± 0.3
C=C(OC)OC(C)=[OH+],20.2 ± 0.3